Lowest calculated barriers found (electronic energies, gas phase; reactants and products apart)

Reactant: S=c1cnc(=S)[nH][nH]1
Product: S=c1cnc(S)n[nH]1
Reaction energy: -13 ± 1 kcal/mol
Barrier: 27 ± 1 kcal/mol

Reactant: S=c1cnc(=S)[nH][nH]1
Product: S=c1ncc(S)n[nH]1
Reaction energy: -9 ± 1 kcal/mol
Barrier: 30 ± 1 kcal/mol

Reactant: S=c1cnc(=S)[nH][nH]1
Product: N=c1cnc(=N)ss1
Reaction energy: -12 ± 1 kcal/mol
Barrier: 45 ± 1 kcal/mol

Reactant: S=c1cnc(=S)[nH][nH]1
Product: [S-]c1cnc(S)[nH+]n1
Reaction energy: 5 ± 1 kcal/mol
Barrier: 63 ± 1 kcal/mol

Reactant: S=c1cnc(=S)[nH][nH]1
Product: S=C1N=CC2(S)NN12
Reaction energy: 31 ± 1 kcal/mol
Barrier: 68 ± 1 kcal/mol

Reactant: ClC1=C=NCC=N1
Product: C=C/N=C(/Cl)C#N
Reaction energy: -47 ± 1 kcal/mol
Barrier: 6 ± 2 kcal/mol

Reactant: ClC1=C=NCC=N1
Product: C#N.C=NC#CCl
Reaction energy: 5 ± 1 kcal/mol
Barrier: 36 ± 1 kcal/mol

Reactant: ClC1=C=NCC=N1
Product: ClC1=NCC=N[C]1
Reaction energy: -1 ± 1 kcal/mol
Barrier: 40 ± 1 kcal/mol

Reactant: ClC1=C=NCC=N1
Product: Clc1cnccn1
Reaction energy: -76 ± 1 kcal/mol
Barrier: 47 ± 1 kcal/mol

Reactant: ClC1=C=NCC=N1
Product: ClC1=NC2CN=C12
Reaction energy: 18 ± 1 kcal/mol
Barrier: 57 ± 1 kcal/mol

Reactant: C/C=C(\N)[SiH3].C=CNNON
Product: C[C@@H](C(=N)[SiH3])[C@H](C)NNON
Reaction energy: -20 ± 1 kcal/mol
Barrier: 33 ± 1 kcal/mol